Computed reactions and barriers (gas phase, no zero-point energy; reactants and products apart)

reactant: Cl[C:4]1=C[CH:3]([O:2]C=[CH2:1])CC1
product: Cl[C:4]1([CH2:1]C=[O:2])C=[CH:3]CC1
bonds: broken O2-C3; formed C1-C4
reaction energy: -66 ± 3 kJ/mol
barrier: 140 ± 3 kJ/mol

reactant: ClC1=C[CH:3]([O:2]C=[CH2:1])[CH2:4]C1
product: C([CH3:1])=[O:2].ClC1=C[CH:3]=[CH:4]C1
bonds: broken O2-C3, C4-H5; formed C1-H5
reaction energy: 18 ± 3 kJ/mol
barrier: 179 ± 3 kJ/mol

reactant: C=[CH:1][O:2][CH:3]1C=[C:4](Cl)CC1
product: C=[C:1]=[O:2].Cl[CH:4]1C=[CH:3]CC1
bonds: broken C1-H5, O2-C3; formed C4-H5
reaction energy: 26 ± 3 kJ/mol
barrier: 216 ± 3 kJ/mol

reactant: ClC1=[CH:4][CH:3]([O:2]C=[CH2:1])CC1
product: C([CH3:1])=[O:2].ClC1=[C:4]=[CH:3]CC1
bonds: broken O2-C3, C4-H5; formed C1-H5
reaction energy: 283 ± 3 kJ/mol
barrier: 327 ± 3 kJ/mol

reactant: ClC1=CC([O:3][CH:2]=[CH2:1])CC1
product: ClC1=CC([OH:3])CC1.[CH:1]#[CH:2]
bonds: broken C1-H4, C2-O3; formed O3-H4
reaction energy: 142 ± 3 kJ/mol
barrier: 347 ± 3 kJ/mol

* * *

reactant: C1CC1[CH:1]=[NH:2].c1c[cH:4]o[cH:3]1
product: C1=C[C@@H:4]2O[C@H:3]1[NH:2][C@@H:1]2C1CC1
bonds: formed C1-C4, N2-C3
reaction energy: -4 ± 3 kJ/mol
barrier: 120 ± 3 kJ/mol

reactant: C(=[NH:1])[CH:2]1CC1.c1c[cH:3][cH:4]o1
product: C1=C[CH2:3][CH:4]([NH:1]C=[C:2]2CC2)O1
bonds: broken C2-H5; formed N1-C4, H5-C3
reaction energy: 32 ± 3 kJ/mol
barrier: 235 ± 3 kJ/mol

reactant: N=[CH:1]C1CC1.c1c[cH:3]o[cH:2]1
product: N=[C:1](C1CC1)[CH:2]1C=C[CH2:3]O1
bonds: broken C1-H4; formed C1-C2, H4-C3
reaction energy: -34 ± 3 kJ/mol
barrier: 235 ± 3 kJ/mol

reactant: N=[CH:1]C1CC1.c1c[cH:2][cH:3]o1
product: N=[C:1](C1CC1)[CH:2]1C=CO[CH2:3]1
bonds: broken C1-H4; formed C1-C2, H4-C3
reaction energy: -38 ± 3 kJ/mol
barrier: 314 ± 9 kJ/mol